Isomers, calculated energies in eV (gas phase, no zero-point energy; best shapes found; from a machine-learned potential)

isomer,energy
CC(C)(C)/[O+]=C\C=C/B(O)O,0.00
CC(C)C/[O+]=C\C=C/B(O)O,0.20 ± 0.03
C[O+]1C(/C=C\B(O)O)C1(C)C,0.90 ± 0.03

isomer,energy
O/N=C1\NCNO1,0.00
O=NC1NCNO1,0.98 ± 0.02
O=N/C=N\CNO,1.42 ± 0.09
O=N/C=[NH+]/CN[O-],2.05 ± 0.09

isomer,energy
C/C=C(/C=O)C(=O)F,0.00
CC(F)C(=C=O)C=O,0.51 ± 0.03
CC1OC=C1C(=O)F,0.80 ± 0.03
CC1OC(F)=C1C=O,1.39 ± 0.03

isomer,energy
CCSC(C#N)CCBr,0.00
C[C@H]1S[C@@H](CCBr)C1=N,0.35 ± 0.03
CC(S)C(=N)/C=C/CBr,0.57 ± 0.03

isomer,energy
CC(=O)/C=C(/C)CCF,0.00
CC(O)=C=C(C)CCF,1.09 ± 0.03
CC(C)(O)C#CCCF,1.18 ± 0.03

isomer,energy
CCNC(O)C(C)=O,0.00
CCN[C@H]1O[C@@]1(C)O,0.79 ± 0.02
CCN1[C@H](O)[C@@]1(C)O,1.07 ± 0.02

isomer,energy
C=C(N)C(=O)C(=N)CC,0.00
CCc1[nH+][nH]c(C)c1[O-],0.92 ± 0.03
C=C1NNC(CC)=C1O,0.95 ± 0.03
CCC(=N)/C(O)=C1/CN1,1.35 ± 0.03

isomer,energy
C/C=N/C(Cl)C(F)(F)C#N,0.00
N#CC(F)(F)/C=N/CCCl,0.21 ± 0.03
N#CC(F)(F)C1CN1CCl,0.67 ± 0.03
N#CC(F)(F)C(Cl)N1CC1,0.82 ± 0.03
N#C[C@]1(F)[C@H](Cl)N1CCF,1.09 ± 0.03
N#CC(F)(F)C(Cl)[NH+]1[CH-]C1,3.39 ± 0.03

isomer,energy
CC(=O)C(C)(Br)CO,0.00
C/C(CO)=C(/O)CBr,0.52 ± 0.02
C=C(CO)C(C)(O)Br,0.57 ± 0.02
C[C@]1(Br)O[C@]1(C)CO,0.96 ± 0.02
C[C@]1(O)C[C@]1(Br)CO,1.02 ± 0.02

isomer,energy
C#COC1CCC=C1C(=C)F,0.00
C#COC(=C)/C(=C\C)C(=C)F,0.77 ± 0.03
C#COC1(C)CC(F)=C1C=C,0.87 ± 0.03
C#CO/C(C)=C(/C=C)C(=C)F,0.91 ± 0.03